Calculated start, saddle point and product (gas phase, electronic energies; machine-learned potential, ±0.6 kcal/mol)

C=C(C)NO → CC(=N)CO ([1,3] shift of a group)

12
reactant, positions in Å
C 0.88 1.33 -0.56
C 0.12 0.29 -0.22
C 0.33 -1.11 -0.70
N -1.05 0.48 0.55
O -1.08 -0.44 1.66
H 1.68 1.22 -1.27
H 0.69 2.32 -0.16
H 0.53 -1.77 0.14
H -0.56 -1.48 -1.20
H 1.17 -1.14 -1.39
H -1.03 1.40 0.98
H -1.93 -0.86 1.56

12
transition state, 48 kcal/mol above the reactant
C 0.75 1.05 -0.23
C -0.23 0.10 -0.48
C 0.10 -1.23 -1.08
N -1.46 0.27 -0.01
O -0.29 0.40 1.92
H 1.78 0.88 -0.50
H 0.49 2.00 0.20
H 0.23 -1.96 -0.28
H -0.71 -1.57 -1.72
H 1.03 -1.19 -1.66
H -1.55 1.21 0.36
H -0.41 0.29 2.88

12
product, -35 kcal/mol relative to the reactant
C 0.45 0.85 0.44
C -0.58 0.10 -0.37
C -0.21 -1.28 -0.81
N -1.70 0.60 -0.72
O 1.00 -0.03 1.40
H 1.22 1.21 -0.25
H -0.02 1.71 0.91
H -0.09 -1.93 0.06
H -0.98 -1.68 -1.46
H 0.75 -1.27 -1.32
H -1.80 1.54 -0.33
H 1.71 0.42 1.85

Changing bonds at start, saddle and product (Å; atoms numbered as listed): N4-O5 1.44, 2.26, 3.49; C1-O5 3.44, 2.47, 1.42


COC(N)([O-])/C=C/CN → COC(=O)C(N)[CH-]CN ([1,2] shift of a group)

20
reactant, positions in Å
C -1.09 -0.72 0.37
C 0.22 -0.46 0.31
C 0.92 0.60 -0.54
O 1.85 0.09 -1.29
O -0.18 1.27 -1.26
C 0.31 2.11 -2.27
C -1.72 -1.84 1.17
N -0.81 -2.72 1.90
H -1.77 -0.10 -0.20
H 0.93 -1.06 0.86
H 0.80 3.00 -1.86
H -0.54 2.41 -2.88
H 1.04 1.57 -2.89
H -2.31 -2.47 0.50
H -2.43 -1.43 1.89
H -0.24 -2.15 2.51
H -0.14 -3.10 1.23
N 1.47 1.68 0.36
H 2.33 1.30 0.74
H 0.83 1.83 1.14

20
transition state, 26 kcal/mol above the reactant
C -0.91 -0.82 0.18
C 0.34 -0.22 0.25
C 0.93 0.49 -0.89
O 2.09 0.46 -1.24
O 0.01 1.20 -1.59
C 0.57 2.04 -2.58
C -1.42 -1.66 1.31
N -0.60 -2.85 1.66
H -1.64 -0.40 -0.50
H 1.12 -0.72 0.83
H 1.22 2.79 -2.13
H -0.27 2.53 -3.07
H 1.15 1.47 -3.30
H -2.42 -2.02 1.06
H -1.53 -1.10 2.24
H 0.25 -2.51 2.08
H -0.30 -3.25 0.77
N 0.54 1.53 1.25
H 0.78 1.17 2.18
H -0.46 1.68 1.30

20
product, +16 kcal/mol relative to the reactant
C -0.71 -0.78 0.26
C 0.29 0.26 0.62
C 0.92 0.76 -0.65
O 2.03 0.53 -1.07
O 0.05 1.54 -1.35
C 0.52 1.93 -2.63
C -1.01 -1.81 1.30
N -0.15 -3.03 1.29
H -1.58 -0.37 -0.26
H 1.11 -0.19 1.19
H 1.44 2.50 -2.55
H -0.27 2.53 -3.07
H 0.71 1.05 -3.25
H -2.04 -2.16 1.19
H -0.93 -1.44 2.35
H 0.78 -2.73 1.58
H -0.02 -3.22 0.30
N -0.15 1.47 1.42
H -0.61 1.08 2.24
H -0.92 1.87 0.89

Bond lengths, start to saddle to product (Å; atoms in order): C3-N18 1.51, 2.42, 2.44; C2-N18 2.47, 2.03, 1.52


CC1=C(N)[C@]2(F)C[C@H]12 → CC1=CCC(F)=C1N (ring opening)

16
reactant, positions in Å
C -1.14 -1.70 0.51
C -0.65 -0.33 0.21
C -0.13 0.25 -0.89
N 0.13 -0.13 -2.20
C 0.53 1.34 -0.09
F 0.56 2.65 -0.44
C 1.43 0.80 0.98
C -0.08 0.74 1.14
H -1.35 -2.25 -0.41
H -0.40 -2.26 1.07
H -2.05 -1.68 1.10
H -0.47 -0.87 -2.53
H 0.13 0.64 -2.85
H 1.99 -0.11 0.82
H 1.94 1.56 1.56
H -0.61 1.29 1.90

16
transition state, 24 kcal/mol above the reactant
C -1.36 -1.55 0.42
C -0.38 -0.43 0.27
C 0.15 0.11 -0.84
N 0.08 -0.25 -2.18
C 1.02 1.26 -0.40
F 0.39 2.46 -0.54
C 1.50 0.95 0.99
C 0.20 0.32 1.41
H -1.70 -1.91 -0.55
H -0.92 -2.39 0.95
H -2.23 -1.22 0.98
H -0.69 -0.85 -2.42
H 0.15 0.52 -2.82
H 2.33 0.24 0.96
H 1.78 1.84 1.55
H -0.46 0.84 2.10

16
product, -45 kcal/mol relative to the reactant
C -1.25 -1.63 0.35
C -0.26 -0.51 0.37
C 0.01 0.33 -0.80
N -0.55 0.11 -2.06
C 0.94 1.23 -0.44
F 1.47 2.17 -1.24
C 1.36 1.06 0.98
C 0.50 -0.10 1.40
H -0.99 -2.37 -0.41
H -1.29 -2.13 1.31
H -2.25 -1.27 0.12
H -1.53 -0.11 -2.03
H -0.38 0.87 -2.70
H 2.42 0.83 1.07
H 1.16 1.96 1.57
H 0.50 -0.52 2.39

Changing bonds at start, saddle and product (Å; atoms numbered as listed): C5-C8 1.50, 2.19, 2.31